Calculated reaction path (gas phase, electronic energies; machine-learned potential, ±0.3 kcal/mol)

O=CC[S-] → [S-]C1CO1

Start (Å)
C 0.23 -0.61 0.20
S 0.13 -0.23 1.99
C -0.19 0.64 -0.46
O 0.51 1.35 -1.17
H 1.24 -0.88 -0.12
H -0.46 -1.42 -0.06
H -1.23 0.95 -0.22

Saddle point (Å), 39.3 kcal/mol above the start
C 0.48 -0.34 0.55
S 0.05 -0.55 2.15
C -0.22 0.44 -0.49
O 0.32 0.89 -1.56
H 1.36 -0.84 0.14
H -0.64 -0.73 -0.56
H -1.12 0.94 -0.07

Product (Å), 25.3 kcal/mol from the start
C 0.57 -0.24 0.41
S 0.59 0.09 2.13
C -0.56 0.08 -0.48
O 0.63 0.87 -0.58
H 1.20 -1.05 0.06
H -0.78 -0.54 -1.35
H -1.41 0.59 -0.03

Bond lengths, start to saddle to product (Å; atoms in order): C1-H6 1.09, 1.62, 2.23; C1-O4 2.42, 2.44, 1.48; C3-H6 2.12, 1.25, 1.09